Isomers, calculated energies in kcal/mol (gas phase, electronic energies; best shapes found; from a machine-learned potential, ±0.5 kcal/mol)

C=C1CCNC1=C < C1=NCCC12CC2 < C1CC2=C(CC2)N1 < C=[NH+][C-]1CCC1=C < C1C[C@]23C[C@@H]2[C@@H]3N1
0.0, 5.0, 25.3, 47.5, 83.0